Partners for COCN=C=S: lowest calculated barriers found (gas phase, electronic energies; relative to the pair in contact; products in contact; ±0.6 kcal/mol)

methanethiolate: COC/N=C(/[S-])SC, barrier 2.7 kcal/mol, ΔE -13.8 kcal/mol
methoxide: CO.CO/C=N\[C-]=S, barrier 3.7 kcal/mol, ΔE 1.9 kcal/mol
cyanomethanide: CC#N.CO/C=N\[C-]=S, barrier 11.8 kcal/mol, ΔE 1.6 kcal/mol
acetate: COCOC(C)=O.N#C[S-], barrier 14.0 kcal/mol, ΔE -11.6 kcal/mol
chloride: COCCl.N#C[S-], barrier 16.3 kcal/mol, ΔE -1.4 kcal/mol
bromide: COCBr.N#C[S-], barrier 17.2 kcal/mol, ΔE 4.4 kcal/mol